Calculated reactions, lowest barriers found (gas phase, no zero-point energy; reactants and products apart; from a machine-learned potential)

Cl.Nc1ccc(C=C=O)cc1
- Nc1ccc(CC(=O)Cl)cc1: Ea = 71 ± 3 kJ/mol, ΔE = -111 ± 3 kJ/mol
- NC1=CC/C(=C\C(=O)Cl)C=C1: Ea = 127 ± 4 kJ/mol, ΔE = -3 ± 3 kJ/mol
- NC1=CC=C(C=C=O)C(Cl)C1: Ea = 155 ± 4 kJ/mol, ΔE = 44 ± 3 kJ/mol
- NC1=CC(Cl)/C(=C\C=O)C=C1: Ea = 157 ± 3 kJ/mol, ΔE = 46 ± 3 kJ/mol
- Nc1ccc(CCl)cc1.[C-]#[O+]: Ea = 158 ± 3 kJ/mol, ΔE = -63 ± 3 kJ/mol
- NC1=CCC(Cl)(C=C=O)C=C1: Ea = 175 ± 4 kJ/mol, ΔE = 77 ± 3 kJ/mol
- NC1=CC=C(C=C=O)CC1Cl: Ea = 185 ± 3 kJ/mol, ΔE = 48 ± 3 kJ/mol

* * *

Cl.O=C=CC(F)(F)F
- O=C(Cl)CC(F)(F)F: Ea = 106 ± 2 kJ/mol, ΔE = -112 ± 2 kJ/mol
- O/C(Cl)=C\C(F)(F)F: Ea = 177 ± 2 kJ/mol, ΔE = -40 ± 2 kJ/mol
- O=CC(Cl)C(F)(F)F: Ea = 272 ± 9 kJ/mol, ΔE = -46 ± 2 kJ/mol

* * *

CS(=O)C=C=O.Cl
- C[S+](O)/C=C(/[O-])Cl: Ea = -8 ± 2 kJ/mol, ΔE = -49 ± 2 kJ/mol
- CS(=O)CC(=O)Cl: Ea = 72 ± 2 kJ/mol, ΔE = -104 ± 2 kJ/mol

* * *

Cl.O=C=Cc1ccc(Cl)cc1
- O=C(Cl)Cc1ccc(Cl)cc1: Ea = 83 ± 3 kJ/mol, ΔE = -106 ± 3 kJ/mol
- O/C(Cl)=C\c1ccc(Cl)cc1: Ea = 168 ± 3 kJ/mol, ΔE = -43 ± 3 kJ/mol
- O=C(Cl)/C=C1\C=CC(Cl)=CC1: Ea = 180 ± 3 kJ/mol, ΔE = 10 ± 3 kJ/mol
- O=C=CC1(Cl)C=CC(Cl)=CC1: Ea = 186 ± 4 kJ/mol, ΔE = 81 ± 3 kJ/mol
- O=C=CC1=CC=C(Cl)CC1Cl: Ea = 203 ± 3 kJ/mol, ΔE = 52 ± 3 kJ/mol
- O=C=CC1C=CC(Cl)(Cl)C=C1: Ea = 219 ± 3 kJ/mol, ΔE = 96 ± 3 kJ/mol